Computed reactions and their energies (gas phase, electronic energies; products apart; ±0.6 kcal/mol)

C=COC(/N=C/F)OF

| product | reaction energy (kcal/mol) | kind |
|---|---|---|
| O=CCC(F)/N=C/OF | -15.4 | [3,3] sigmatropic shift |
| O=C/N=C/F.O=CCF | -74.7 |  |